Easiest reactions found, calculated (electronic energies, gas phase; products apart; closed-shell steps only)

product, barrier, reaction energy (kcal/mol)

Reactions of OCCc1ccc(C2CCC2)cc1
C=C1C=CC(C2CCC2)=CC1.C=O	62.2 ± 0.5	50.9 ± 0.5
C=CC(C)c1ccc(CCO)cc1	81.4 ± 2.1	-3.2 ± 0.5
C=C(CC)c1ccc(CCO)cc1	82.8 ± 2.1	-6.8 ± 0.5